Computed activation energies (gas phase, electronic energies; relative to separate molecules; closed-shell steps only; ±0.7 kcal/mol)

From C#CC1(N=C)C=CCP1

| product | barrier (kcal/mol) | kind |
|---|---|---|
| C#N.C=C=C1C=CCP1 | 39.6 | loss of hydrogen cyanide |
| C=N[C@@]12PC=C[C@@H]1C2=C | 49.9 |  |
| C#C.C=NC1=[PH]=CC=C1 | 58.3 | loss of acetylene |

From CC1=NCON1.OC1([SiH3])CN1

| product | barrier (kcal/mol) | kind |
|---|---|---|
| C[C@@]1(N2C[C@]2(O)[SiH3])NCON1 | 45.8 | addition |